Computed reactions and their energies (gas phase, electronic energies; products apart; closed-shell steps only; machine-learned potential, ±0.6 kcal/mol)

**CC1(CNS)CCCN1**
1. C.SNCC1=NCCC1; ΔE = 13.0 kcal/mol  (loss of methane)
2. C=NS.CC1CCCN1; ΔE = 23.4 kcal/mol
3. C=C(CCCN)CNS; ΔE = 16.4 kcal/mol
4. CCC/N=C(/C)CNS; ΔE = 13.7 kcal/mol
5. CCC/N=C(\C)CNS; ΔE = 12.3 kcal/mol

---

**C/C(CNN)=N\C(O)=N\[SiH3]**
1. C=C(CNN)/N=C(/O)N[SiH3]; ΔE = 0.4 kcal/mol  ([1,5] hydrogen shift)

---

**CC1(Cl)SC1=C=S**
1. C/C(Cl)=C1\SC1=S; ΔE = -7.9 kcal/mol  ([1,3] shift of a group)
2. C/C(Cl)=C1/SC1=S; ΔE = -9.3 kcal/mol  ([1,3] shift of a group)
3. CC1=C(C(=S)Cl)S1; ΔE = 7.3 kcal/mol  ([1,3] shift of a group)
4. CC(=C=C=S)SCl; ΔE = -1.5 kcal/mol

---

**OCC1(Cl)COCCO1**
1. Cl.O/C=C1/COCCO1; ΔE = 19.1 kcal/mol  (loss of hydrogen chloride)
2. Cl.OCC1=COCCO1; ΔE = 18.2 kcal/mol  (loss of hydrogen chloride)
3. OCC1(CCl)OCCO1; ΔE = -0.9 kcal/mol
4. C=COCC(O)(Cl)CO; ΔE = 8.9 kcal/mol
5. OCCO/C=C(\Cl)CO; ΔE = 16.1 kcal/mol
6. C=O.ClC1COCCO1; ΔE = 27.9 kcal/mol  (loss of formaldehyde)